Isomers, calculated energies in kcal/mol (electronic energies, gas phase; best shapes found)

CC1(C)CNC(=O)C1  0.0
CCC(C)(C)N=C=O  9.2 ± 0.6
CC(C)(C)CN=C=O  10.8 ± 0.6
CC1(C)CN=C(O)C1  11.8 ± 0.6
CC(C)(C)/C=N/C=O  28.2 ± 0.6
CC(C)(C)C1N=C1O  53.6 ± 0.6

---

C=C(C)COC(C)=O  0.0
CC(=O)OC1(C)CC1  6.6 ± 0.3
C=C(O)OC1(C)CC1  31.9 ± 0.3

---

O=C=NCc1ccccc1  0.0
O=C=N/C=C1/C=CC=CC1  25.2 ± 0.7
O=C1N=C[C@@H]2C=CC=C[C@H]12  25.6 ± 0.7
O[C]/N=C\c1ccccc1  47.6 ± 0.7
C=C1C=CC=CC1OC#N  53.5 ± 0.7

---

C[C@@H]1CO[C@H](N=N)O1  0.0
CCC(O)OC1N=N1  10.6 ± 0.6
CC(CO)OC1N=N1  18.1 ± 0.6
CC(CO)OC#[N+][NH-]  38.7 ± 0.6

---

S=C1CC[SiH]1Cl  0.0
ClC1CC[Si-]=[S+]1  7.2 ± 0.4
Cl[C@@]12CC[Si@@H]1S2  25.4 ± 0.4
ClC12CC[Si-]1[SH+]2  45.3 ± 0.4

---

CC(=N)C1=NCC1O  0.0
CC1=CN(CC=O)N1  30.9 ± 0.6
C=NNC(C)=C=CO  33.5 ± 0.6
CC1=C2C(O)CN2N1  57.6 ± 0.6

---

CC#CC1COC(=O)O1  0.0
CC#CC(=O)COC=O  9.9 ± 0.4
CC#CC(=O)OCC=O  13.5 ± 0.4
C=C=C=CCOC(=O)O  15.3 ± 0.4
CC#CC(C=O)OC=O  15.9 ± 0.4
CC1=C=CCOC(=O)O1  23.6 ± 0.4

---

C=NSCCC(C)N  0.0
CC1CCSN(C)N1  8.8 ± 0.6
C/N=N/C(C)CCS  9.8 ± 0.6
CNNC(C)CC=S  20.7 ± 0.6
C=CCCSN(C)N  29.1 ± 0.6
[CH2-][N+]#[SH]1CCC(C)N1  62.2 ± 0.6

---

CCC(C)C1=NCC1=O  0.0
CC[C@@H]1C[C@]12NCC2=O  12.5 ± 0.6
C/C=C/CC1=C(O)CN1  22.1 ± 0.6

---

O=C(NO)OCO  0.0
NOC(=O)OCO  1.1 ± 0.5
OCO/C(O)=N\O  17.1 ± 0.5
OCOC1(O)NO1  27.2 ± 0.5